[1,2] hydrogen shift, calculated (gas phase, electronic energies; closed-shell steps only)

(barrier, reaction energy; kJ/mol)
CC/C(=N/O)C(F)F>>CC/C(=[NH+]/[O-])C(F)F  237 ± 2  44 ± 2
CSC/C(=N\O)[Si](C)(C)C>>CSC/C(=[NH+]\[O-])[Si](C)(C)C  239 ± 3  35 ± 3
CC(C)/C(C[SiH3])=N/O>>CC(C)/C(C[SiH3])=[NH+]/[O-]  229 ± 2  36 ± 2
O=C(CCl)/C(=N\S)OCF>>O=C(CCl)/C(=[NH+]\[S-])OCF  232 ± 3  50 ± 3
C/C=N\O>>C/C=[NH+]\[O-]  233 ± 1  41 ± 1
NC(=O)/C(CO)=N/O>>N/C([O-])=C(/CO)[NH+]=O  244 ± 2  29 ± 2